Lowest calculated barriers found (gas phase, electronic energies; products apart; closed-shell steps only; machine-learned potential)

Reactant: NCC(O)C#CF
Product: C=N.OC=C=CF
Barrier: 46.5 ± 0.5 kcal/mol
Reaction energy: 7.6 ± 0.5 kcal/mol

Reactant: NCC(O)C#CF
Product: NCC=C=C(O)F
Barrier: 55.1 ± 0.5 kcal/mol
Reaction energy: -17.3 ± 0.5 kcal/mol

Reactant: NCC(O)C#CF
Product: NC/C(O)=C/[C]F
Barrier: 56.9 ± 0.5 kcal/mol
Reaction energy: 2.0 ± 0.5 kcal/mol

Reactant: NCC(O)C#CF
Product: C#CF.NCC=O
Barrier: 74.9 ± 0.5 kcal/mol
Reaction energy: 15.0 ± 0.5 kcal/mol

Reactant: NCC(O)C#CF
Product: NCC1O/C1=C/F
Barrier: 81.8 ± 0.5 kcal/mol
Reaction energy: -5.9 ± 0.5 kcal/mol


Reactant: C/N=C1\OP1
Product: CN1PC1=O
Barrier: 33.0 ± 2.0 kcal/mol
Reaction energy: -8.5 ± 0.3 kcal/mol

Reactant: C/N=C1\OP1
Product: CNC1=PO1
Barrier: 69.9 ± 0.4 kcal/mol
Reaction energy: 5.7 ± 0.4 kcal/mol


Reactant: C=CCC1(C)OCCN1N
Product: C=C1OCCN1N.C=CC
Barrier: 62.7 ± 0.7 kcal/mol
Reaction energy: 18.2 ± 0.7 kcal/mol

Reactant: C=CCC1(C)OCCN1N
Product: C=CCC(=C)N(N)CCO
Barrier: 68.5 ± 0.7 kcal/mol
Reaction energy: 11.1 ± 0.7 kcal/mol

Reactant: C=CCC1(C)OCCN1N
Product: C[C@@H]1C[C@@]2(C)O[C@@H]1CN2N
Barrier: 89.0 ± 0.7 kcal/mol
Reaction energy: -18.2 ± 0.7 kcal/mol